Calculated reactions, lowest barriers found (gas phase, no zero-point energy; ±3 kJ/mol)

C=C(CCl)CO/C=C\Cl
1. C=C(CCl)CC(Cl)C=O; barrier 134 kJ/mol; ΔE = -80 kJ/mol  ([3,3] sigmatropic shift)
2. C=C(CCl)CO[C]CCl; barrier 259 kJ/mol; ΔE = 164 kJ/mol  ([1,2] hydrogen shift)
3. C=C1COC(C(Cl)Cl)C1; barrier 276 kJ/mol; ΔE = -66 kJ/mol
4. ClCC1=CC(CCl)OC1; barrier 394 kJ/mol; ΔE = -83 kJ/mol